Addition, calculated reaction energy and barrier (gas phase, no zero-point energy; relative to separate molecules; closed-shell steps only; machine-learned potential)

(reaction energy, barrier; kcal/mol)
- C=[O+][O-].CC#CCOC(C)=O → CC#CCOC(=O)CCOO: -52.5 ± 0.4, 21.8 ± 0.4
- CC(=O)OCO.CCO → CCOC(C)(O)OCO: +4.5 ± 0.4, 42.9 ± 0.4
- C=CN(C)C.COC(=O)CS → CO/C(=C\S)OCCN(C)C: +17.4 ± 0.8, 55.1 ± 0.8
- C=CO.CC(=O)OCS(C)=O → [CH2-][S+](COC(C)=O)OC(C)O: +5.3 ± 0.8, 53.3 ± 0.8
- C=CC(=C)C.CC(=O)OC[SiH3] → CC(=O)OC[SiH2]CC=C(C)C: -31.2 ± 0.8, 33.1 ± 0.8
- CC(=O)OCF.Nc1ccccc1 → CC(=O)O[C@H](F)[C@H]1C=CCC(N)=C1: +6.9 ± 0.9, 80.1 ± 1.0